Calculated reaction energies (gas phase, no zero-point energy; reactants and products apart; closed-shell steps only)

product, reaction energy (kcal/mol)

Start: C=C1NC1=C=O.O=C1SC2NN12
O=CC1=C(CC23NN2C(=O)S3)N1	-16.9 ± 0.8

Start: C1=NC=NSCC1
C1=CN=CNSC1	-0.2 ± 0.5
C1=C[N-]C=N[SH+]C1	+28.9 ± 0.5
S=N/C=N\C1CC1	+38.0 ± 2.1
C=C/C=N\CN=S	+37.5 ± 2.1
C1=N[C@H]2C[C@H]2SN1	+9.5 ± 0.5
C1=NC2CCSN12	+7.2 ± 0.5
[C]1N=CCCSN1	+31.3 ± 0.5
C1=NCC2CS2=N1	+24.9 ± 0.5

Start: C[C@@H](C#N)S[C@H](C)N
CC(S)C#N.CC=N	+20.9 ± 0.6
CC(N)=S.CC=C=N	+28.4 ± 0.6
C[C@@H]1NC(=N)[C@H](C)S1	-7.6 ± 0.6
C=CSC(C)C#N.N	+19.0 ± 0.6

Start: CC(N)(O)CN=C=O
CC(=O)CN=C=O.N	+9.3 ± 0.6
CC1(O)CN=C(O)N1	-1.2 ± 0.6
CC(=N)CN=C=O.O	+14.1 ± 0.6
CC1(N)CNC(=O)O1	-15.7 ± 0.6
C=NC=O.CC(N)=O	+21.4 ± 0.6
CC1(O)CNC(=O)N1	-17.1 ± 0.6
C=C(O)CN=C=O.N	+21.8 ± 0.6
CC(=N)O.CN=C=O	+11.9 ± 0.6

Start: C=NC(=C=S)C1=CC1
S=C1CN=C1C1=CC1	-3.4 ± 0.6
C=NC(C=S)=C1C=C1	-5.3 ± 0.6
[S+]#CC1=C2CC2C[N-]1	+19.6 ± 2.1

Start: C#COC1=CON1F.OC/C(O)=N/O
[O-][N+](/C=C/OC1=CON1F)=C(\O)CO	-38.0 ± 1.0
C=C(OC/C(O)=N/O)OC1=CON1F	-48.6 ± 1.0
C=C(OC1=CON1F)O/C(CO)=N\O	-36.6 ± 1.0